Calculated reactions, lowest barriers found (gas phase, electronic energies; products apart)

{
 "reactant": "CCCC(Br)CO",
 "reactions_kj_mol": [
  {
   "product": "Br.CCC/C=C\\O",
   "barrier": 228,
   "reaction_energy": 82,
   "error": 2,
   "type": "loss of hydrogen bromide"
  },
  {
   "product": "CCCC(O)CBr",
   "barrier": 240,
   "reaction_energy": 1,
   "error": 2
  },
  {
   "product": "Br.CCCCC=O",
   "barrier": 246,
   "reaction_energy": 49,
   "error": 2,
   "type": "loss of hydrogen bromide"
  },
  {
   "product": "CCC(CO)CBr",
   "barrier": 293,
   "reaction_energy": 16,
   "error": 2
  },
  {
   "product": "C=C(Br)CCC.O",
   "barrier": 313,
   "reaction_energy": 57,
   "error": 2,
   "type": "loss of water"
  },
  {
   "product": "Br.CCC/C=C/O",
   "barrier": 316,
   "reaction_energy": 84,
   "error": 9,
   "type": "loss of hydrogen bromide"
  },
  {
   "product": "C=O.CCCCBr",
   "barrier": 412,
   "reaction_energy": 91,
   "error": 2,
   "type": "loss of formaldehyde"
  },
  {
   "product": "CCCC(C)(O)Br",
   "barrier": 454,
   "reaction_energy": -14,
   "error": 2
  }
 ]
}

{
 "reactant": "CC#CC(Br)CCC(=O)O",
 "reactions_kj_mol": [
  {
   "product": "Br.CC#C/C=C/CC(=O)O",
   "barrier": 222,
   "reaction_energy": 77,
   "error": 3,
   "type": "loss of hydrogen bromide"
  },
  {
   "product": "C=CC(=O)O.CC=C=CBr",
   "barrier": 244,
   "reaction_energy": 122,
   "error": 3
  },
  {
   "product": "CC1=C=C(Br)CCC1(O)O",
   "barrier": 309,
   "reaction_energy": 136,
   "error": 3
  },
  {
   "product": "CC1=C=C(Br)CCC(O)O1",
   "barrier": 312,
   "reaction_energy": 127,
   "error": 3
  },
  {
   "product": "CC#CC(Br)CC.O=C=O",
   "barrier": 320,
   "reaction_energy": -18,
   "error": 3,
   "type": "loss of carbon dioxide"
  },
  {
   "product": "CC#CC(Br)CC=C=O.O",
   "barrier": 333,
   "reaction_energy": 161,
   "error": 3,
   "type": "loss of water"
  },
  {
   "product": "CC1=CC(Br)CCC(=O)O1",
   "barrier": 344,
   "reaction_energy": -68,
   "error": 3
  }
 ]
}

{
 "reactant": "C=C=C(C)C(C=O)NCC",
 "reactions_kj_mol": [
  {
   "product": "CC#CCO/C=C\\NCC",
   "barrier": 196,
   "reaction_energy": 70,
   "error": 3,
   "type": "[3,3] sigmatropic shift"
  },
  {
   "product": "CC#CC.CCNC=C=O",
   "barrier": 297,
   "reaction_energy": 113,
   "error": 3
  }
 ]
}

{
 "reactant": "C#CC(C=C(NC)NC)NC",
 "reactions_kj_mol": [
  {
   "product": "C#CC(/C=C(/[N-]C)[NH2+]C)NC",
   "barrier": 195,
   "reaction_energy": 125,
   "error": 3,
   "type": "[1,3] hydrogen shift"
  }
 ]
}